Lowest calculated barriers found (gas phase, no zero-point energy; reactants and products apart; closed-shell steps only; from a machine-learned potential)

C=CC(=C)OC.CC(C)CC=O
1. CO/C(C)=C/CC(C=O)C(C)C; reaction energy -19.8 ± 0.5 kcal/mol   barrier 45.3 ± 2.1 kcal/mol

---

COO/C=C/CF
1. C=O.O=CCCF; reaction energy -53.6 ± 0.5 kcal/mol   barrier 17.6 ± 0.5 kcal/mol

---

CC(C)C#COP
1. CC(C)C(P)=C=O; reaction energy -30.6 ± 0.5 kcal/mol   barrier 44.4 ± 0.5 kcal/mol
2. CC(C)/C=[C-]/[O+]=P; reaction energy 25.4 ± 2.1 kcal/mol   barrier 45.2 ± 0.5 kcal/mol

---

CC(=O)CC(=O)Cc1cccs1
1. CC(=O)C/C(O)=C\c1cccs1; reaction energy 7.5 ± 0.8 kcal/mol   barrier 57.4 ± 0.8 kcal/mol
2. C/C(O)=C/C(=O)Cc1cccs1; reaction energy -3.2 ± 0.8 kcal/mol   barrier 61.2 ± 0.8 kcal/mol
3. CC(=O)CC(=O)CC=C=CC=S; reaction energy 48.1 ± 0.8 kcal/mol   barrier 103.0 ± 0.9 kcal/mol

---

CC=O.Oc1ccccc1
1. C[C@@H](O)[C@H]1C=CC=CC1=O; reaction energy 2.3 ± 0.4 kcal/mol   barrier 22.7 ± 0.4 kcal/mol
2. C[C@@H](O)[C@@H]1C=CC=CC1=O; reaction energy 2.0 ± 0.4 kcal/mol   barrier 22.8 ± 0.4 kcal/mol
3. C[C@@H]1O[C@@H]2C=C[C@H]1C=C2O; reaction energy 23.2 ± 0.4 kcal/mol   barrier 44.4 ± 0.4 kcal/mol
4. C=COC1(O)C=CC=CC1; reaction energy 24.6 ± 0.4 kcal/mol   barrier 56.6 ± 0.5 kcal/mol
5. C=COC1C=C(O)C=CC1; reaction energy 27.4 ± 0.4 kcal/mol   barrier 56.6 ± 0.4 kcal/mol
6. CC(=O)[C@H]1C=C[C@H](O)C=C1; reaction energy 9.8 ± 0.5 kcal/mol   barrier 58.6 ± 0.4 kcal/mol
7. C=COC1C=CC(O)=CC1; reaction energy 29.4 ± 0.4 kcal/mol   barrier 59.6 ± 0.4 kcal/mol

---

C1NCSO1
1. C=NC[SH]=O; reaction energy 20.2 ± 0.3 kcal/mol   barrier 48.2 ± 0.4 kcal/mol
2. O=S1CNC1; reaction energy 18.7 ± 0.3 kcal/mol   barrier 49.3 ± 2.0 kcal/mol
3. C=NCOS; reaction energy 16.8 ± 0.3 kcal/mol   barrier 51.9 ± 0.4 kcal/mol
4. OCNC=S; reaction energy -21.2 ± 0.4 kcal/mol   barrier 71.0 ± 2.0 kcal/mol
5. C1OS1.C=N; reaction energy 42.0 ± 0.3 kcal/mol   barrier 71.7 ± 0.3 kcal/mol

---

O=CCc1cccs1
1. O/C=C/c1cccs1; reaction energy 4.7 ± 0.6 kcal/mol   barrier 65.4 ± 0.6 kcal/mol
2. C1=C[C@@H]2SC=C[C@@H]2O1; reaction energy 16.7 ± 0.6 kcal/mol   barrier 66.1 ± 0.6 kcal/mol
3. O/C=C\c1cccs1; reaction energy 3.4 ± 0.6 kcal/mol   barrier 71.0 ± 0.6 kcal/mol
4. O=C/C=C1\C=CCS1; reaction energy 9.5 ± 0.6 kcal/mol   barrier 94.3 ± 0.6 kcal/mol
5. O=C1CC12C=CCS2; reaction energy 41.7 ± 0.6 kcal/mol   barrier 97.8 ± 2.1 kcal/mol

---

CSC(C)(C)CC(C)(O)O
1. CSC(C)(C)CC(C)=O.O; reaction energy 9.4 ± 0.7 kcal/mol   barrier 48.2 ± 0.7 kcal/mol
2. CSC(C)(C)/C=C(/C)O.O; reaction energy 20.2 ± 0.7 kcal/mol   barrier 65.4 ± 0.7 kcal/mol
3. C=C(O)CC(C)(C)SC.O; reaction energy 20.6 ± 0.7 kcal/mol   barrier 70.1 ± 0.7 kcal/mol
4. CC(C)=CC(C)(O)O.CS; reaction energy 24.4 ± 0.7 kcal/mol   barrier 71.0 ± 0.7 kcal/mol
5. C.CSC(C)(C)CC(=O)O; reaction energy -1.1 ± 0.7 kcal/mol   barrier 82.6 ± 0.7 kcal/mol
6. CC(=O)O.CSC(C)(C)C; reaction energy -1.6 ± 0.7 kcal/mol   barrier 82.7 ± 0.7 kcal/mol

---

C=CC=C.O=CCC(F)(F)F
1. FC(F)(F)CC1CC=CCO1; reaction energy -27.4 ± 0.8 kcal/mol   barrier 26.8 ± 0.8 kcal/mol
2. C=CC(C)O/C=C\C(F)(F)F; reaction energy -4.3 ± 0.8 kcal/mol   barrier 39.8 ± 0.8 kcal/mol
3. C=C=CCOCCC(F)(F)F; reaction energy 7.5 ± 0.8 kcal/mol   barrier 52.1 ± 0.8 kcal/mol
4. C=C/C=C\C(O)CC(F)(F)F; reaction energy -16.7 ± 0.8 kcal/mol   barrier 60.0 ± 2.2 kcal/mol
5. C=CC(=C)C(O)CC(F)(F)F; reaction energy -17.4 ± 0.8 kcal/mol   barrier 72.7 ± 0.8 kcal/mol

---

CC(=O)Oc1ccccc1.CO
1. COC(C)=O.Oc1ccccc1; reaction energy -7.2 ± 0.5 kcal/mol   barrier 33.9 ± 0.5 kcal/mol
2. CC(=O)OC1=CC(CO)C=CC1; reaction energy 6.6 ± 0.5 kcal/mol   barrier 74.9 ± 0.5 kcal/mol
3. CC(=O)O[C@@H]1C=CC=C[C@H]1CO; reaction energy 6.2 ± 0.5 kcal/mol   barrier 108.0 ± 0.6 kcal/mol

---

C=P(C)(C)C.COC(C)=O
1. COP(C)(C)(C)CC(C)=O; reaction energy -8.9 ± 0.7 kcal/mol   barrier 11.4 ± 0.7 kcal/mol
2. CCP(C)(C)(C)OC(C)=O; reaction energy -37.6 ± 0.7 kcal/mol   barrier 56.6 ± 0.7 kcal/mol
3. C=P(C)(C)CC(C)(O)OC; reaction energy 1.9 ± 0.7 kcal/mol   barrier 72.3 ± 0.7 kcal/mol

---

CC(=O)OC(F)(F)F.O
1. CC(=O)O.OC(F)(F)F; reaction energy -7.6 ± 0.6 kcal/mol   barrier 29.5 ± 0.6 kcal/mol
2. CC(O)(O)OC(F)(F)F; reaction energy -2.1 ± 0.6 kcal/mol   barrier 41.2 ± 0.7 kcal/mol